Computed reactions and their energies (electronic energies, gas phase; relative to separate molecules; products apart, ions in contact; from a machine-learned potential, ±3 kJ/mol)

Start: C=C1NNC1O.FC(F)=CCl

| product | reaction energy (kJ/mol) |
|---|---|
| C=C1N[NH+](C(F)(F)[CH-]Cl)C1O | 102 |
| OC1NN=C1CC(F)(F)CCl | -182 |
| O[C@H]1NN=C1C[C@H](Cl)C(F)F | -177 |

Start: CCNC(F)(F)N(C)PCl

| product | reaction energy (kJ/mol) |
|---|---|
| CCN/C(F)=[N+](/C)PF.[Cl-] | 1 |
| CCN/C(F)=N\PCl.CF | 92 |